Isomers by computed energy, kcal/mol (gas phase, electronic energies; best shapes found; ±0.8 kcal/mol)

C[C@H](NN)O[C@H]1CN[C@@H](N)S1  0.0
C[C@H](NN)O[C@H](S)CNC=N  6.3
C=N[C@@H](N)SCO[C@H](C)NN  17.9